Loss of hydrogen chloride, calculated barrier (electronic energies, gas phase; closed-shell steps only; from a machine-learned potential, ±0.7 kcal/mol)

barrier in kcal/mol
O=C(O)C(Br)CCCl | Cl.O=C1OCCC1Br | 69.5
S=C=NC(Br)C(=S)Cl | Cl.S=C=NC(Br)=C=S | 59.4
CC[CH+]CCCl | Cl.[CH2+]/C=C/CC | 25.1
C#C[C@@](C)(Cl)[C@@](C)(O)P | C#CC(=C)C(C)(O)P.Cl | 45.7
CO[C@@](C)(F)[C@H](C)C(Cl)Cl | COC(C)(F)/C(C)=C\Cl.Cl | 61.0
CC#CC(Cl)NC(C)=N | CC#C/C=N/C(C)=N.Cl | 32.7
C=CCCC(CCl)C(=O)O | C=CCCC(=C)C(=O)O.Cl | 59.3
CC/C(C)=C(/C)C(N)Cl | C/C=C(C)/C(C)=C/N.Cl | 26.3
NOC(O)(F)C(O)(O)Cl | Cl.NOC(O)(F)C(=O)O | 20.6
CC1CC=C=C(Cl)C1 | CC1C=CC#CC1.Cl | 61.6
C[C@@H]1C(=O)N(C)NC[C@@]1(C)Cl | CC1=CNN(C)C(=O)C1C.Cl | 53.9
C=CNCC(O)(Cl)P(C)N | C=CN/C=C(\O)P(C)N.Cl | 29.4
CC/C(C)=C(/C)C(N)Cl | CC/C(C)=C(/C)C=N.Cl | 20.4
C[C@@H](Cl)[C@](F)(C=S)CN | C=CC(F)(C=S)CN.Cl | 59.7
C[C@@H](Cl)[C@@](C)(Cl)C(=O)S | C=C(C(=O)S)C(C)Cl.Cl | 58.1
C=C[C@@H](Cl)[C@@H]1N[C@H]1C | C=C/C=C1\NC1C.Cl | 54.5
CC(=S)C(Cl)CCl | C=C(Cl)C(C)=S.Cl | 63.0